Computed reactions and their energies (electronic energies, gas phase; relative to separate molecules; products apart, ions in contact; closed-shell steps only; machine-learned potential)

FC(F)(F)OCBr.NO
1. Br.ONCOC(F)(F)F; energy change -30 ± 3 kJ/mol
2. Br.NOCOC(F)(F)F; energy change -15 ± 3 kJ/mol
3. NOCBr.OC(F)(F)F; energy change -32 ± 3 kJ/mol

* * *

CC(C)CBr.NO
1. CC(C)C[NH2+]O.[Br-]; energy change -65 ± 2 kJ/mol  (substitution at carbon)

* * *

NO.O=CCBr
1. NOC(O)CBr; energy change -70 ± 2 kJ/mol  (addition)
2. O=C(CBr)NO.[H][H]; energy change -17 ± 2 kJ/mol
3. NOC(=O)CBr.[H][H]; energy change -10 ± 2 kJ/mol

* * *

CS(=O)(=O)CBr.NO
1. CS(=O)(O)(CBr)NO; energy change 182 ± 2 kJ/mol  (addition)
2. CS(=O)(O)(CBr)ON; energy change 177 ± 2 kJ/mol  (addition)

* * *

NO.OCCCBr
1. OCCC[NH2+]O.[Br-]; energy change -64 ± 2 kJ/mol  (substitution at carbon)
2. NOCCCBr.O; energy change -18 ± 2 kJ/mol

* * *

CC(=O)NCBr.NO
1. CC(=O)NC[NH2+]O.[Br-]; energy change -69 ± 3 kJ/mol  (substitution at carbon)
2. CC(O)(NCBr)ON; energy change -7 ± 2 kJ/mol  (addition)
3. CC(=O)ON.NCBr; energy change -6 ± 2 kJ/mol
4. C.NOC(=O)NCBr; energy change -32 ± 2 kJ/mol

* * *

C=CC(=C)C.Clc1ccc(CBr)cc1
1. C=C[C@]1(C)C[C@@H]2C=C(CBr)[C@H]1C=C2Cl; energy change 16 ± 4 kJ/mol  ([4+2] cycloaddition)
2. C=CC(=C)C[C@H]1C=C(Cl)C=C[C@@H]1CBr; energy change 49 ± 4 kJ/mol  (addition)
3. C=CC(=C)CC1CC(Cl)=CC=C1CBr; energy change 32 ± 4 kJ/mol  (addition)

* * *

C=CC(=C)C.CS(=O)(=O)CBr
1. C/C=C(/C)CC(Br)S(C)(=O)=O; energy change -101 ± 3 kJ/mol  (addition)
2. C=C(C)C(C)OS(=C)(=O)CBr; energy change 134 ± 3 kJ/mol  (addition)
3. C=C(C)CCOS(C)(=O)=CBr; energy change 138 ± 3 kJ/mol  (addition)
4. C=CC(C)COS(C)(=O)=CBr; energy change 144 ± 3 kJ/mol  (addition)
5. C=C(C)CCOS(=C)(=O)CBr; energy change 143 ± 3 kJ/mol  (addition)
6. C=CC(C)COS(=C)(=O)CBr; energy change 151 ± 3 kJ/mol  (addition)
7. C=C[C@H](C)C[C@@H](Br)S(C)(=O)=O; energy change -86 ± 3 kJ/mol  (addition)